Calculated reactions, lowest barriers found (gas phase, no zero-point energy; products apart; machine-learned potential, ±0.6 kcal/mol)

reaction, barrier, reaction energy (kcal/mol)
CCC(O)C(=N)NC>>CCC(O)/C(N)=N\C  48.5  3.4
CCC(O)C(=N)NC>>CCC(O)C#N.CN  62.9  17.7
CCC(O)C(=N)NC>>CC.CNC(=N)C=O  88.1  13.6
CCC(O)C(=N)NC>>CCCO.CN=C=N  99.4  27.0